Calculated barriers (electronic energies, gas phase; from a machine-learned potential, ±0.6 kcal/mol)

Start: CC(C)[SiH]1CCBC1=O
→ B[C@H]1C[Si@H](C(C)C)C1=O: barrier 32.6 kcal/mol